Calculated relative energies of isomers, kJ/mol (electronic energies, gas phase; best shapes found; from a machine-learned potential, ±3 kJ/mol)

CC(C)[C@]1(F)OCCS[C@H]1C < CC(C)[C@@H](F)[C@H](C)SCC=O < CC(C)=C(F)C(C)SCCO < C=CC(F)(OCCS)C(C)C < CCSCCOC(F)=C(C)C
0, 47, 76, 82, 97

CCC1N=COC1(C)C < CCC(NC=O)=C(C)C < CCC(/N=C/O)=C(C)C
0, 5, 49